[1,3] shift of a group, calculated (gas phase, electronic energies; closed-shell steps only; from a machine-learned potential)

barrier, reaction energy in kcal/mol
O=COC(=S)CCCCl | O=CSC(=O)CCCCl | 17.8 ± 0.6 | -5.6 ± 0.6
C=C=CN(OC=C)C(C)N=C | C=C=CN(CC=O)C(C)N=C | 26.9 ± 2.1 | -43.0 ± 0.8
CCC(=O)C1(Br)CC1=C=S | C=C1C(=S)C1(Br)C(=O)CC | 36.1 ± 2.1 | +8.2 ± 0.7
C=C(N)C(C)SS | C/C=C(/N)CSS | 41.3 ± 0.6 | +2.3 ± 0.5
CC(C)(C)OC(=S)OCl | CC(C)(C)SC(=O)OCl | 42.3 ± 0.6 | -16.6 ± 0.6
OC([SiH3])C#CS | OC=C=C([SiH3])S | 42.5 ± 0.4 | -8.6 ± 0.4
CC1=N[C@H]2C[C@]1(C)C2 | C[C@@]12CC=N[C@]1(C)C2 | 43.8 ± 0.6 | -10.9 ± 0.6
CC(C)C(=C=O)[SiH2]N | CC(C)C#CO[SiH2]N | 45.3 ± 0.6 | +10.5 ± 0.6
CC[C@@]1(C#CN)O[C@@H]1C | CCC1=C=C(N)OC1C | 47.5 ± 0.7 | -12.9 ± 0.6
CC(N)C(=C=S)OC#N | CC(=S)/C(=C/N)OC#N | 56.3 ± 0.6 | -23.3 ± 0.6
CC(N)(O)C#CCOBr | CC(N)=C=C(O)COBr | 61.2 ± 0.6 | -3.4 ± 0.6
COC(C)=C=NSC | CS/N=C(\C)C(C)=O | 61.2 ± 0.6 | -42.4 ± 0.6
NC1S[SiH2]C(F)=C1Br | NC1(F)[SiH2]SC=C1Br | 70.9 ± 2.1 | -3.2 ± 0.6
CSC(Cl)(OC#N)N1CC1 | C[N+]1(C([S-])(Cl)OC#N)CC1 | 73.5 ± 0.7 | +16.6 ± 0.7
C[C@]1(F)C=N[C@@H](N)[C@@]1(C)[SiH3] | C[C@]1(F)[C@H](/N=C\N)[C@@]1(C)[SiH3] | 75.5 ± 0.8 | +17.4 ± 0.7